Calculated start, saddle point and product (gas phase, no zero-point energy; ±2 kJ/mol)

C[C@]1([C@H](F)CF)CS1 → C/C(=C/S)C(F)CF

Reactant (Å):
C -0.124 0.850 1.754
C -0.365 0.258 0.388
C 0.731 -0.688 -0.058
F 1.939 0.001 0.040
C 0.629 -1.223 -1.463
F 1.545 -2.247 -1.614
C -1.069 1.089 -0.616
S -2.071 -0.275 0.046
H -0.951 1.503 2.026
H -0.046 0.063 2.502
H 0.803 1.421 1.755
H 0.793 -1.526 0.639
H -0.365 -1.618 -1.659
H 0.883 -0.445 -2.181
H -0.804 0.997 -1.659
H -1.384 2.076 -0.307

Transition state (Å), 235 kJ/mol above it:
C 0.172 1.482 1.280
C -0.159 0.445 0.272
C 0.774 -0.714 0.094
F 2.045 -0.352 0.519
C 0.876 -1.158 -1.348
F 1.533 -2.369 -1.413
C -1.539 0.375 -0.252
S -2.364 -1.215 -0.200
H -0.387 2.397 1.082
H -0.120 1.138 2.281
H 1.236 1.698 1.310
H 0.470 -1.564 0.710
H -0.109 -1.285 -1.794
H 1.453 -0.425 -1.910
H -1.555 0.690 -1.305
H -2.178 1.094 0.266

Product (Å), at +8 kJ/mol:
C 0.151 1.548 1.083
C -0.331 0.334 0.347
C 0.600 -0.843 0.272
F 1.434 -0.851 1.380
C 1.454 -0.786 -0.970
F 2.226 -1.927 -1.067
C -1.528 0.301 -0.249
S -2.102 -1.065 -1.199
H -0.580 2.351 1.015
H 0.327 1.315 2.131
H 1.098 1.906 0.676
H 0.040 -1.782 0.282
H 0.817 -0.726 -1.852
H 2.122 0.075 -0.933
H -3.401 -0.770 -1.105
H -2.181 1.162 -0.217

Bond lengths, start to saddle to product (Å; atoms in order): C2–S8 1.82, 2.80, 2.74; C7–H15 1.08, 1.10, 2.32; S8–H15 2.48, 2.35, 1.34


C/C(=C\ON)N=O → CC1=NOC1ON (ring closure (ring of 4))

Reactant (Å):
C 1.011 1.509 -0.764
C -0.001 0.959 0.180
C -0.411 -0.320 0.222
O 0.046 -1.222 -0.668
N -0.321 -2.574 -0.379
N -0.482 1.871 1.171
O -1.474 1.521 1.792
H 1.507 2.359 -0.300
H 1.752 0.757 -1.026
H 0.544 1.853 -1.687
H -1.114 -0.662 0.972
H -0.008 -2.752 0.571
H -1.338 -2.588 -0.368

Transition state (Å), 83 kJ/mol above it:
C 1.276 1.485 -0.664
C 0.116 1.055 0.160
C -0.469 -0.245 0.280
O -0.515 -1.058 -0.756
N -0.739 -2.448 -0.449
N -0.546 1.790 1.029
O -1.663 1.133 1.254
H 1.689 2.395 -0.233
H 2.054 0.725 -0.697
H 0.971 1.701 -1.687
H -0.582 -0.692 1.262
H -0.172 -2.642 0.372
H -1.712 -2.488 -0.157

Product (Å), at -33 kJ/mol:
C 1.562 1.502 -0.537
C 0.374 0.964 0.151
C -0.280 -0.361 0.353
O -0.751 -0.952 -0.796
N -1.663 -2.009 -0.486
N -0.510 1.585 0.853
O -1.286 0.373 1.105
H 1.614 2.578 -0.387
H 2.474 1.044 -0.154
H 1.506 1.291 -1.605
H 0.214 -1.077 1.017
H -1.156 -2.653 0.119
H -2.389 -1.575 0.082

Bond lengths, start to saddle to product (Å; atoms in order): C3–O7 2.64, 2.07, 1.46